Isomers, calculated energies in eV (gas phase, electronic energies; best shapes found; from a machine-learned potential)

| isomer | energy |
|---|---|
| CC1(C)[C@@H]2CC[C@@]1(N)SN2 | 0.00 |
| C/C1=C(\N)CCCNSC1 | 0.34 ± 0.03 |
| C=C(C)C1(N)CCCNS1 | 0.45 ± 0.03 |
| CC1(C)N2CCCC1(N)S2 | 0.67 ± 0.03 |
| C=C(C)C(=N)CCCNS | 1.04 ± 0.03 |

| isomer | energy |
|---|---|
| C=CC(=O)CCC=N | 0.00 |
| NC/C=C1/CC=CO1 | 0.33 ± 0.02 |
| C1=C2CCC(NC1)O2 | 1.00 ± 0.02 |
| OC1CC=C=CCN1 | 1.46 ± 0.02 |

| isomer | energy |
|---|---|
| CC(C)(C#N)/C(N)=C\F | 0.00 |
| CN=C=C(C)C(=N)CF | 0.82 ± 0.03 |
| CN=C=C(C)/C(N)=C\F | 1.20 ± 0.03 |
| C=N[C]/C(C)=C(/N)CF | 1.65 ± 0.03 |
| C[N+]#CC(C)/C([NH-])=C\F | 3.40 ± 0.03 |

| isomer | energy |
|---|---|
| C=C=C=N/C=C\O | 0.00 |
| C=C1C(=N)C1C=O | 0.04 ± 0.02 |
| C=C=C1NC1C=O | 0.50 ± 0.02 |
| C=C=C=[NH+]/C=C\[O-] | 0.68 ± 0.02 |
| C=C=C=[NH+]/C=C/[O-] | 1.03 ± 0.02 |

| isomer | energy |
|---|---|
| CO/C=C(/CCO)C(=O)SC | 0.00 |
| CO/C(SC)=C(\C=O)CCO | 0.32 ± 0.03 |
| CSC1(/C(=C\O)CCO)CO1 | 0.82 ± 0.03 |
| CO[C@@H](SC)[C@]1(C=O)CCO1 | 1.01 ± 0.03 |

| isomer | energy |
|---|---|
| CC#CC(=N)CC=O | 0.00 |
| C=C/C(C#CC)=[NH+]\[O-] | 1.68 ± 0.02 |
| CC#CC1=CCON1 | 1.72 ± 0.02 |

| isomer | energy |
|---|---|
| C=NC(S)C(=O)OCC | 0.00 |
| CCOC1OCN=C1S | 0.15 ± 0.03 |
| C=N/C(S)=C(/O)OCC | 0.69 ± 0.03 |
| C=[NH+]C([S-])C(=O)OCC | 0.82 ± 0.03 |

| isomer | energy |
|---|---|
| C/C=C/C1=CCC1=O | 0.00 |
| CC#CC1=C(O)CC1 | 0.95 ± 0.01 |
| CC#CC1=CCC1O | 1.27 ± 0.01 |
| CC=C=C1[C@@H]2C[C@]12O | 2.69 ± 0.01 |

| isomer | energy |
|---|---|
| O=C=C=C1CCC1 | 0.00 |
| O=C1C#CCCC1 | 0.23 ± 0.01 |
| OC#CC1=CCC1 | 0.83 ± 0.01 |

| isomer | energy |
|---|---|
| C=C(CC)P(C)Br | 0.00 |
| CCC1(C)CP1Br | 0.02 ± 0.02 |
| CCC(CC)=PBr | 0.06 ± 0.02 |
| CP(Br)C1(C)CC1 | 0.18 ± 0.02 |
| CC/C(CBr)=P/C | 0.89 ± 0.02 |
| CCC1=C[PH]1(C)Br | 1.84 ± 0.02 |